Calculated reactions, lowest barriers found (electronic energies, gas phase; products apart; machine-learned potential, ±2 kJ/mol)

Reactant: CPC(O)(Cl)C(O)=S
Product: CPC(=O)C(O)(S)Cl
Reaction energy: 14 kJ/mol
Barrier: 107 kJ/mol

Reactant: CPC(O)(Cl)C(O)=S
Product: CPC(O)(Cl)C(=O)S
Reaction energy: -10 kJ/mol
Barrier: 135 kJ/mol

Reactant: CPC(O)(Cl)C(O)=S
Product: CPC(=O)C(O)=S.Cl
Reaction energy: 25 kJ/mol
Barrier: 147 kJ/mol

Reactant: CPC(O)(Cl)C(O)=S
Product: C/P=C(/O)C(O)=S.Cl
Reaction energy: 72 kJ/mol
Barrier: 184 kJ/mol

Reactant: CPC(O)(Cl)C(O)=S
Product: CC(O)(PCl)C(O)=S
Reaction energy: -71 kJ/mol
Barrier: 185 kJ/mol